Calculated reaction path (electronic energies, gas phase; from a machine-learned potential, ±4 kJ/mol)

O=C(O)Cc1cccnc1C(F)F → C=C1C=CC=NC1C(F)F.O=C=O (loss of carbon dioxide)

Reactant (Å):
C -0.9 -0.8 1.2
C -1.4 -2.0 0.7
C -1.3 -2.3 -0.6
N -0.8 -1.4 -1.5
C -0.3 -0.3 -1.0
C -0.4 0.1 0.3
C 0.2 0.6 -2.1
F -0.4 1.8 -2.2
F 1.5 1.0 -1.8
C 0.2 1.4 0.8
C 1.4 1.2 1.6
O 1.5 1.2 2.8
O 2.6 1.0 0.9
H -0.9 -0.6 2.3
H -1.8 -2.8 1.4
H -1.6 -3.2 -1.0
H 0.2 0.1 -3.1
H 0.3 2.1 0.0
H -0.6 1.9 1.5
H 2.3 1.0 -0.0

Transition state (Å), 249 kJ/mol above it:
C -1.2 -0.6 1.2
C -1.4 -1.8 0.7
C -0.9 -2.2 -0.6
N -0.2 -1.4 -1.4
C 0.1 -0.1 -0.9
C -0.4 0.3 0.4
C 0.2 0.8 -2.0
F -1.1 1.3 -2.3
F 0.9 1.9 -1.7
C 0.2 1.4 1.1
C 1.9 0.9 1.4
O 2.3 1.3 2.4
O 2.4 0.2 0.4
H -1.5 -0.3 2.2
H -2.0 -2.6 1.2
H -1.2 -3.2 -1.0
H 0.6 0.4 -2.9
H 0.5 2.3 0.4
H -0.2 1.7 2.0
H 1.3 -0.2 -0.4

Product (Å), at 77 kJ/mol:
C -1.0 -0.2 1.1
C -1.2 -1.5 0.6
C -0.6 -1.9 -0.6
N 0.2 -1.2 -1.4
C 0.3 0.2 -1.1
C -0.1 0.7 0.3
C -0.4 0.9 -2.2
F -1.8 0.8 -2.0
F -0.1 2.2 -2.1
C 0.4 1.8 0.8
C 2.0 -0.8 2.2
O 1.6 -0.4 3.3
O 2.4 -1.2 1.2
H -1.4 0.2 2.0
H -1.9 -2.1 1.2
H -0.7 -3.0 -0.9
H -0.2 0.5 -3.1
H 1.0 2.5 0.3
H 0.0 2.2 1.8
H 1.4 0.4 -1.2

Bond lengths, start to saddle to product (Å; atoms in order): C10–C11 1.52, 1.79, 3.40; O13–H20 0.96, 1.48, 3.12; C5–H20 3.13, 1.22, 1.09